Addition, calculated (gas phase, electronic energies; relative to separate molecules; closed-shell steps only; machine-learned potential)

(reaction energy; kJ/mol)
C=P.N#CCCN=C=O | CPN=C=CCN=C=O | -35 ± 3
C[Si](C)(C)CN=C=O.O | C[Si](C)(C)CN=C(O)O | -10 ± 3
CCCN=C=O.c1c[nH]cn1 | CC/C=N\C(=O)C1CN=CN1 | +29 ± 3
CN=C(F)F.NCNOC=O | C=NC(F)(F)OCONCN | +10 ± 3
Cl/C=C/C1CC1.[C-]#[N+]/C=C(/C)Cl | [CH]N(/C=C(/C)Cl)C(Cl)C=C1CC1 | +132 ± 4
BO.O=C=NCC1CC1 | O=C(BO)NCC1CC1 | -110 ± 3
N#CCN=C=O.P | N#CC/N=C/OP | -31 ± 2
CNC.COCN=C=O | CNCC(=O)NCOC | -94 ± 3
C=COC.CSCN=C=O | COC(C)CSCN=C=O | -98 ± 3
C1=CCC=C1.O=C=NCc1ccc(F)cc1 | O=C=NCC1=C=CC(F)=CC1C1CC=CC1 | +232 ± 5